C[Si](C)(C)C1CS1 with 8 partners: lowest computed barriers found (electronic energies, gas phase; reactants and products apart; closed-shell steps only; machine-learned potential)

| partner | products | barrier (kcal/mol) | reaction energy (kcal/mol) |
|---|---|---|---|
| water | C1CS1.C[Si](C)(C)O | 46.2 ± 0.6 | -21.5 ± 0.6 |
| vinyl alcohol | C[C@@H](O)[C@@]1([Si](C)(C)C)CS1 | 73.7 ± 0.7 | -26.3 ± 0.7 |
| trimethylamine | C[N+](C)(C)CC([S-])[Si](C)(C)C | 40.8 ± 0.8 | 8.8 ± 0.8 |
| ammonia | C.C[Si](C)(N)C1CS1 | 53.6 ± 0.6 | -15.2 ± 0.6 |
| hydroxylamine | C[Si](C)(C)C(S)CNO | 40.0 ± 0.6 | -16.8 ± 0.6 |
| cyclopentadiene | C[Si](C)(C)[C@@H]1S[C@H]1[C@@H]1C=CCC1 | 53.6 ± 0.8 | -22.5 ± 0.8 |
| 1,3-butadiene | C=C[C@@H](C)[C@@]1([Si](C)(C)C)CS1 | 48.5 ± 2.1 | -22.9 ± 0.8 |
| formonitrile oxide | C[Si](C)(C)C(C#[N+][O-])CS | 57.6 ± 0.7 | -24.6 ± 0.7 |